Calculated relative energies of isomers, kJ/mol (gas phase, electronic energies; best shapes found)

C=C1CC(C)=C1C < C=C1C[C@@H]2C[C@]12C < CC1=C[C@@H]2C[C@]12C < C=C1[C@@]2(C)C[C@]12C < CC1=CC(C)=C1C
0, 47 ± 1, 90 ± 1, 108 ± 1, 140 ± 1

---

C=C/C(C)=C(\C)CCOO ≈ C=C/C(C)=C(/C)CCOO < CC1=CCC1(C)CCOO
0, 0, 28 ± 2

---

C#CC1C=CC=C(CC)S1 < C#CC1CC=CC2(CC2)S1 < C#C/C=C/C=C\C1(S)CC1 < C=CC1C=C=CSC12CC2
0, 48 ± 3, 104 ± 3, 138 ± 3

---

CC(=O)/C=C1\C2[BH2-][S+]12 < B/C=C(/C)OC=C=S < B[C@@H]1C(=S)[C@@H]2O[C@]12C < BC1=C(S)[C@@H]2O[C@]12C
0, 122 ± 2, 143 ± 2, 173 ± 2

---

C[SiH2]C(C)C=O < C[SiH2]CCC=O < C[SiH2]C/C=C/O < C=C(CO)[SiH2]C < C[SiH2][C@@H]1C[C@@H]1O
0, 6 ± 2, 40 ± 2, 54 ± 2, 75 ± 2

---

C/C=C(/C)C=S < C=C/C(C)=C/S < C=C/C(C)=C\S < C/C=C/CC=S < C[C@@]12CC[C@@H]1S2 < CC1=CCC1S
0, 8 ± 2, 12 ± 2, 28 ± 2, 35 ± 2, 48 ± 2

---

CCC1=NC(S)CC1 < C=CC(CC)NC=S < C=CC(CC)/N=C/S < CC[C@@H]1[C@@H](C)N1C=S
0, 48 ± 2, 94 ± 2, 112 ± 2

---

CC/C(=C\Cl)C(C)=O < CC1C=C(Cl)CCO1 < C/C=C(/CCl)CC=O < C/C=C(\CCl)CC=O < CC1OCC/C1=C\Cl < C=C/C(=C\Cl)C(C)O < C=C/C(=C/Cl)CCO < ClC[C@@]12CCO[C@@H]1C2
0, 18 ± 2, 33 ± 2, 34 ± 2, 35 ± 2, 71 ± 2, 73 ± 2, 77 ± 2

---

C=C1CC(=O)C(Cl)(NN)C1 < CC(C)=CC(=O)/C(Cl)=N/N < C=C(C)CC(=O)/C(Cl)=N/N < C=C(C)/C=C(O)/C(Cl)=N/N < C=C1COC(/C(Cl)=N/N)C1
0, 2 ± 3, 15 ± 3, 28 ± 3, 51 ± 3

---

C[Si]1(F)NN=CO1 < C[Si]1(F)N=CON1 < C[SiH](F)NN=C=O < C[Si]1(F)NN1C=O < C/[Si](F)=[NH+]/N=C\[O-]
0, 145 ± 2, 183 ± 2, 203 ± 2, 327 ± 9